Addition: 15 computed examples (gas phase, electronic energies; relative to separate molecules; closed-shell steps only)

reaction energy, barrier in kcal/mol
- C=NCC(=O)OC.O=CO → COC(=O)/C=N\COCO: 7.9 ± 0.7, 52.7 ± 0.7
- C=NCOC(F)(F)F.c1c[nH]cn1 → FC(F)(F)OCNCC1C=NC=N1: -8.0 ± 0.9, 31.9 ± 0.9
- C=NCO.F → OCNCF: -18.8 ± 0.3, 30.1 ± 0.4
- C=COC.C=NCc1ccco1 → COC(C)C/N=C/c1ccco1: -29.5 ± 0.8, 33.5 ± 0.8
- C#C/C=N\C.c1ccoc1 → C/N=C\C#CC1C=CCO1: -3.7 ± 0.7, 44.6 ± 0.7
- C/N=C/C(=O)OC.NO → C/N=C/C(O)(NO)OC: -2.4 ± 0.6, 45.0 ± 0.6
- C=C/C=N/C.C=[N+](C)[O-] → C[N-]/C=C\CC[N+](C)=O: 8.5 ± 2.1, 16.2 ± 0.6
- C=CC/C=C/Br.O=C(F)F → OC(F)(F)C/C=C/C=C/Br: -20.5 ± 0.7, 32.2 ± 0.7
- B.C/N=C\Cc1ccccc1 → BC1C=CCC(C/C=N\C)=C1: 0.6 ± 0.8, 37.8 ± 0.8
- C/N=C\COC.Cl → CNC(Cl)COC: -20.3 ± 0.5, 2.0 ± 0.5
- C#N.C/N=C/C#N → CN(C#N)C=C=N: 11.1 ± 0.5, 70.9 ± 0.5
- C=NC.[SiH4] → CNC[SiH3]: -22.6 ± 0.3, 46.6 ± 0.3
- N/C(F)=C/C=S.NC1CC1(F)F → N[C@](F)(CC=S)[C@@]1(N)CC1(F)F: -17.2 ± 0.8, 80.4 ± 0.8
- C/N=C/[N+](=O)[O-].[SiH4] → C/N=C/[NH+]([O-])O[SiH3]: -21.0 ± 0.5, 45.4 ± 0.5
- C=NCc1ccccc1.CS → C=NCC1=CC=CCC1SC: 9.2 ± 0.8, 55.5 ± 0.8